Calculated reactions (electronic energies, gas phase; ±0.6 kcal/mol)

Reactant: C=C(CC=O)/N=C/CO
Product: O=CCC1=NC(CO)C1
Barrier: 40.9 kcal/mol

Reactant: C=C(CC=O)/N=C/CO
Product: C=C(C)/N=C/CO.[C-]#[O+]
Barrier: 48.8 kcal/mol

Reactant: C=C(CC=O)/N=C/CO
Product: C=C1C=COC(CO)N1
Barrier: 55.6 kcal/mol

Reactant: C=C(CC=O)/N=C/CO
Product: OCC1N=C2CC(C2)O1
Barrier: 65.5 kcal/mol